Calculated relative energies of isomers, kcal/mol (gas phase, no zero-point energy; best shapes found)

C=C=C=C(C)C(=O)S < CC#CC1(C)SC1=O < C=C=C=C(C)C(O)=S
0.0, 0.9 ± 0.6, 2.4 ± 0.6

---

CC1NC(=O)CCO1 < C=CC(=O)NC(C)O < C=C[C@]1(O)N[C@H](C)O1 < C=C=C(O)NC(C)O
0.0, 6.3 ± 0.6, 36.4 ± 0.6, 49.7 ± 0.6

---

C#C[C@H]1C/C(=C\N)[C@@H]1C < C#C[C@H]1[C@@H](C)C(=C)[C@@H]1N < C=C1[C@H]2C[C@]1(C=N)[C@@H]2C < C[C@H]1[C@@H](N)[C@]12C=C=CC2
0.0, 1.9 ± 0.6, 10.2 ± 0.6, 38.6 ± 2.1

---

CSC1=C(C)O[C@H](C)[C@]1(O)S < C=C[C@](O)(S)[C@@H](SC)C(C)=O < C=CC(O)(S)/C(SC)=C(/C)O
0.0, 9.6 ± 0.8, 16.2 ± 0.8

---

CC/C=C\C(=N)N < C/C=C\C(N)=N\C < C=CCC(=N)NC < C=C/C=C(/N)NC < CNC1(N)C=CC1 < C=C/C=C(/[NH-])[NH2+]C
0.0, 6.5 ± 0.5, 6.7 ± 0.5, 13.0 ± 0.5, 30.1 ± 0.5, 47.1 ± 0.5

---

CC(F)(F)Br < FC(F)CBr < FCC(F)Br
0.0, 2.8 ± 0.3, 11.3 ± 0.3